Lowest calculated barriers found (gas phase, electronic energies; relative to the pair in contact; products in contact; closed-shell steps only; machine-learned potential, ±4 kJ/mol)

product, barrier, reaction energy (kJ/mol)

CC(=O)Cc1ccc(Cl)cc1.[Cl-]
C#C/C=C\c1coc(C)c1.Cl.[Cl-]	546	+283  (loss of hydrogen chloride)